Calculated reaction energies (electronic energies, gas phase; relative to the pair in contact; products in contact)

Reactant: C=[N+]([O-])[O-].c1coc(C2CO2)c1
Product: O=[N+]([O-])CCC([O-])c1ccco1
Reaction energy: -105 ± 4 kJ/mol

Reactant: C=[N+]([O-])[O-].c1coc(C2CO2)c1
Product: C=[N+]([O-])OCC([O-])c1ccco1
Reaction energy: 6 ± 4 kJ/mol

Reactant: C=[N+]([O-])[O-].c1coc(C2CO2)c1
Product: O=[N+]([O-])CC(C[O-])c1ccco1
Reaction energy: -84 ± 4 kJ/mol

Reactant: C=[N+]([O-])[O-].c1coc(C2CO2)c1
Product: C=[N+]([O-])OC(C[O-])c1ccco1
Reaction energy: 33 ± 4 kJ/mol

Reactant: C=[N+]([O-])[O-].c1coc(C2CO2)c1
Product: C[N+](=O)[O-].[c-]1ccoc1C1CO1
Reaction energy: 129 ± 4 kJ/mol

Reactant: C=[N+]([O-])[O-].c1coc(C2CO2)c1
Product: C=Cc1ccco1.C=O.O=N[O-]
Reaction energy: -106 ± 4 kJ/mol

Reactant: N.[SiH3]C1=[C-]C1
Product: NC1C[C-]1[SiH3]
Reaction energy: -70 ± 2 kJ/mol